Calculated reactions (gas phase, no zero-point energy; relative to separate molecules; closed-shell steps only; from a machine-learned potential, ±0.8 kcal/mol)

C/[CH:1]=[C:2](\C)CF.C[CH:3]1N[N:4]=C1F>>C[C@@H:1]([C@H:2](C)CF)[N:4]1N[C:3](C)=C1F
broken C3–H5; formed C1–N4, C2–H5
activation energy 40.0 kcal/mol   energy change -9.7 kcal/mol

C/[CH:1]=[C:2](\C)CF.C[CH:3]1N[N:4]=C1F>>C[CH2:1][C:2](C)(CF)[N:4]1N[C:3](C)=C1F
broken C3–H5; formed C1–H5, C2–N4
activation energy 40.3 kcal/mol   energy change -9.6 kcal/mol